Easiest reactions found, calculated (electronic energies, gas phase; closed-shell steps only)

Reactant: C[C@H]1C[C@H]1C(C)(C)N
Product: C=C(CC)C(C)(C)N
Barrier: 69 ± 2 kcal/mol
Reaction energy: -7 ± 1 kcal/mol